[R]C(C)(N)C#N (loss of ammonia): computed barriers against R (gas phase, electronic energies; closed-shell steps only; lowest routes found)

R = fluoro: CC(N)(F)C#N → C=C(F)C#N.N

barrier, eV
CC(N)(C#N)C(N)=O → C=C(C#N)C(N)=O.N: 2.99 ± 0.02
CC(N)(C#N)CCO → C=C(C#N)CCO.N: 3.06 ± 0.02
CC(N)(C#N)[Si](C)(C)C → C=C(C#N)[Si](C)(C)C.N: 3.13 ± 0.03
CC(N)(C#N)CF → C=C(C#N)CF.N: 3.14 ± 0.02
CC(N)(C#N)B(O)O → C=C(C#N)B(O)O.N: 3.14 ± 0.02
CC(N)([SiH3])C#N → C=C([SiH3])C#N.N: 3.14 ± 0.02
CC#CC(C)(N)C#N → C=C(C#N)C#CC.N: 3.19 ± 0.02
CC(N)(N)C#N → C=C(N)C#N.N: 3.19 ± 0.02
C#CC(C)(N)C#N → C#CC(=C)C#N.N: 3.20 ± 0.02
CC(N)(C#N)c1ccc(F)cc1 → C=C(C#N)c1ccc(F)cc1.N: 3.20 ± 0.04
CSC(C)(N)C#N → C=C(C#N)SC.N: 3.21 ± 0.02
C=C(C)C(C)(N)C#N → C=C(C)C(=C)C#N.N: 3.21 ± 0.02
CC(C)C(C)(N)C#N → C=C(C#N)C(C)C.N: 3.21 ± 0.02
CC(N)(C#N)C#N → C=C(C#N)C#N.N: 3.22 ± 0.02
CC(N)C#N → C=CC#N.N: 3.22 ± 0.02
CC(N)(C#N)C1CC1 → C=C(C#N)C1CC1.N: 3.24 ± 0.02
COCC(C)(N)C#N → C=C(C#N)COC.N: 3.27 ± 0.02
CC(N)(C#N)c1cccs1 → C=C(C#N)c1cccs1.N: 3.28 ± 0.03
CC(N)(C#N)C(F)F → C=C(C#N)C(F)F.N: 3.28 ± 0.02
C#CCC(C)(N)C#N → C#CCC(=C)C#N.N: 3.30 ± 0.02
CC(N)(C#N)c1ccco1 → C=C(C#N)c1ccco1.N: 3.30 ± 0.03
COC(C)(N)C#N → C=C(C#N)OC.N: 3.33 ± 0.02
CC(N)(C#N)CC#N → C=C(C#N)CC#N.N: 3.36 ± 0.02
CC(N)(C#N)OC(F)(F)F → C=C(C#N)OC(F)(F)F.N: 3.36 ± 0.03
CC(N)(F)C#N → C=C(F)C#N.N: 3.45 ± 0.02